Isomers by computed energy, kJ/mol (gas phase, no zero-point energy; best shapes found; machine-learned potential)

C=C(C)/N=C/C=N < C=C(C)N=C=CN < CC1(C)N=C1C=N < C=C(C)/N=C\[C]N < CC1=N[C]C(N)C1
0, 72 ± 2, 77 ± 2, 156 ± 2, 200 ± 9

---

[CH2+]/C=C/[C@H]1C[C@H]1CO < [CH2+]/C(=C\CO)C1CC1 < OCC1C[C+]1C1CC1 < C1CC1[C@H]1C[C@]12C[OH+]2 < [OH2+]CC1C=C1C1CC1
0, 82 ± 1, 90 ± 1, 176 ± 1, 177 ± 1

---

CCC1=NOC(O)C1 < CCC(/C=C/O)=N\O < CCC(/C=C/O)=[NH+]/[O-] < CCC(CC=O)N=O < CC[C@H]1[C@H](C=O)N1O < CCC(/C=C/O)N=O < CCC(/C=C\[O-])[NH+]=O
0, 72 ± 2, 92 ± 2, 113 ± 2, 142 ± 2, 146 ± 2, 219 ± 2

---

CCNC(=O)C(C)OCC=S < CC/N=C1\O[C@H](S)CO[C@H]1C < CC/N=C/C(C)OCC(=O)S < C=C(S)O/C(=N\CC)C(C)O
0, 28 ± 3, 36 ± 3, 70 ± 3